CS/C=C/N(C)C with 6 partners: lowest calculated barriers found (electronic energies, gas phase; relative to separate molecules; closed-shell steps only; machine-learned potential, ±0.6 kcal/mol)

| partner | products | barrier (kcal/mol) | reaction energy (kcal/mol) |
|---|---|---|---|
| methanethiol | CSCC(SC)N(C)C | 25.8 | -17.4 |
| hydroxylamine | CSCC(ON)N(C)C | 38.4 | -14.7 |
| water | CSCC(O)N(C)C | 39.9 | -12.4 |
| silane | CSC([SiH3])CN(C)C | 46.3 | -24.3 |
| formic acid | CS[C@H](O)[C@@H](C=O)N(C)C | 67.9 | 2.2 |
| trimethylphosphine | CSC([CH-][NH+](C)C)CP(C)C | 75.4 | 34.5 |